[1,5] hydrogen shift, calculated (gas phase, electronic energies; closed-shell steps only; machine-learned potential, ±0.6 kcal/mol)

barrier in kcal/mol
S=NOC1=CCC=C1CBr | S=NOC1=C(CBr)C=CC1 | 32.3
C=CC(O)=C=N | C/C=C(/O)C#N | 33.0
C=C(OC)C1=CCC=C1C | C=C(OC)C1=C(C)CC=C1 | 33.7
CNC1=NC(Cl)=CNC1 | CNC1CN=CC(Cl)=N1 | 54.6
CNC1=NC(Cl)=CNC1 | CNC1=CNCC(Cl)=N1 | 54.8
C/C(=C1\CC=C1O)C(C)F | C/C(F)=C(/C)C1=C(O)CC1 | 82.5